Calculated reactions (gas phase, no zero-point energy; relative to separate molecules)

Reactant: CC1CCCC1.O=COC#CO
Product: O=COC([C]O)CC1CCCC1
Barrier: 45.6 ± 2.1 kcal/mol

Reactant: CC(OPN)N(C)C
Product: CC(O)N(C)C.N=P
Barrier: 54.8 ± 0.6 kcal/mol

Reactant: CC(OPN)N(C)C
Product: CC(=O)N(C)C.NP
Barrier: 66.6 ± 0.6 kcal/mol

Reactant: CC(OPN)N(C)C
Product: C=COPN.CNC
Barrier: 71.0 ± 0.6 kcal/mol

Reactant: CC(OPN)N(C)C
Product: C=NC.CCOPN
Barrier: 84.7 ± 2.1 kcal/mol

Reactant: C=C(CF)N=N.OCC1CC=N1
Product: [NH-][N+]1=C(CF)CN2[C@H](CO)C[C@H]21
Barrier: 25.9 ± 0.8 kcal/mol

Reactant: C=C(CF)N=N.OCC1CC=N1
Product: OC[C@H]1C[C@@H]2CC(CF)=NNN12
Barrier: 29.5 ± 0.8 kcal/mol

Reactant: CCC(N=N)(PC)SCCCl
Product: CC/C(=N\N)PC.S=CCCl
Barrier: 38.7 ± 0.8 kcal/mol

Reactant: CCC(N=N)(PC)SCCCl
Product: CCC(=[N+]=[N-])PC.SCCCl
Barrier: 42.0 ± 0.8 kcal/mol

Reactant: CCC(N=N)(PC)SCCCl
Product: C=C.CP/C(=N\N)SCCCl
Barrier: 60.4 ± 0.8 kcal/mol

Reactant: CCC(N=N)(PC)SCCCl
Product: C=CSC(CC)(N=N)PC.Cl
Barrier: 66.6 ± 0.8 kcal/mol

Reactant: COC(C)([SiH2]C)SC=N
Product: CO[C@H](C)[Si@H](C)SC=N
Barrier: 43.1 ± 0.6 kcal/mol

Reactant: COC(C)([SiH2]C)SC=N
Product: C=C(OC)[SiH2]C.NC=S
Barrier: 44.2 ± 0.7 kcal/mol

Reactant: COC(C)([SiH2]C)SC=N
Product: CO[C@]1(C)S[CH-][NH2+][Si@H]1C
Barrier: 55.0 ± 2.1 kcal/mol

Reactant: COC(C)([SiH2]C)SC=N
Product: CO[C@]1(C)SCN[Si@H]1C
Barrier: 59.7 ± 0.7 kcal/mol

Reactant: COC(C)([SiH2]C)SC=N
Product: C=C([SiH2]C)SC=N.CO
Barrier: 64.4 ± 0.6 kcal/mol

Reactant: C[C@]1(F)CC[C@@H]1[C@@H](N)O
Product: C[C@]1(F)CC[C@@H]1C=O.N
Barrier: 39.9 ± 0.6 kcal/mol

Reactant: C[C@]1(F)CC[C@@H]1[C@@H](N)O
Product: C[C@]1(F)CC[C@@H]1C=N.O
Barrier: 53.2 ± 0.6 kcal/mol

Reactant: C[C@]1(F)CC[C@@H]1[C@@H](N)O
Product: C=C1CC[C@@H]1[C@@H](N)O.F
Barrier: 60.7 ± 0.6 kcal/mol

Reactant: C[C@]1(F)CC[C@@H]1[C@@H](N)O
Product: CC1=C(C(N)O)CC1.F
Barrier: 61.3 ± 0.6 kcal/mol

Reactant: C[C@]1(F)CC[C@@H]1[C@@H](N)O
Product: CC1=CC[C@@H]1[C@@H](N)O.F
Barrier: 63.0 ± 0.6 kcal/mol

Reactant: C[C@]1(F)CC[C@@H]1[C@@H](N)O
Product: CC1(F)CC/C1=C/O.N
Barrier: 72.8 ± 0.6 kcal/mol

Reactant: C[C@]1(F)CC[C@@H]1[C@@H](N)O
Product: CC1(F)CCC1.NC=O
Barrier: 82.0 ± 0.6 kcal/mol